Calculated relative energies of isomers, kJ/mol (gas phase, electronic energies; best shapes found; machine-learned potential, ±1.3 kJ/mol)

COC1CC=C(C)O1  0
CO/C=C/CC(C)=O  22
CO/C=C\CC(C)=O  24
COC/C=C\C(C)=O  34
CO/C(C)=C\CC=O  43
CO[C@@H]1C[C@@H]1C(C)=O  60

C/C(CO)=N\C(Br)Br  0
C/C(=C\O)NC(Br)Br  14
CC1(NC(Br)Br)CO1  57